Calculated reaction energies (gas phase, electronic energies; products apart; from a machine-learned potential, ±3 kJ/mol)

Reactant: C/N=C(\CCOC)C(N)=O
Product: C/N=C(\CCOC)C(=N)O
Reaction energy: 63 kJ/mol

Reactant: C/N=C(\CCOC)C(N)=O
Product: C=NC(=C)C(N)=O.COC
Reaction energy: 120 kJ/mol

Reactant: C/N=C(\CCOC)C(N)=O
Product: CNC1(C(N)=O)CCOC1
Reaction energy: -41 kJ/mol

Reactant: C/N=C(\CCOC)C(N)=O
Product: C=N/C(CCOC)=C(\N)O
Reaction energy: 105 kJ/mol

Reactant: C/C(=N/C(C)Br)OCBS
Product: Br.C=C/N=C(/C)OCBS
Reaction energy: 109 kJ/mol

Reactant: C/C(=N/C(C)Br)OCBS
Product: C[C@H](Br)N(BS)[C@]1(C)CO1
Reaction energy: -42 kJ/mol

Reactant: C/C(=N/C(C)Br)OCBS
Product: C=C(NC(C)Br)OCBS
Reaction energy: 31 kJ/mol

Reactant: C/C(=N/C(C)Br)OCBS
Product: C=BS.CC(=O)NC(C)Br
Reaction energy: 67 kJ/mol

Reactant: CC(C)C(=O)C(=S)S
Product: CC(C)C1(O)SC1=S
Reaction energy: 49 kJ/mol

Reactant: CC(C)C(=O)C(=S)S
Product: CC(C)C12O[S+]1[C-]2S
Reaction energy: 138 kJ/mol

Reactant: CC(C)C(=O)C(=S)S
Product: CC(C)=C(O)C(=S)S
Reaction energy: 28 kJ/mol

Reactant: C/N=C(/CCN)c1ccc(OC)cc1
Product: C=N/C(CCN)=C1/C=CC(OC)=CC1
Reaction energy: 132 kJ/mol